Computed reactions, easiest found (gas phase, electronic energies; products apart; closed-shell steps only)

CCC1CC=C(C)CC1(F)F
1. CCC1CC=C(C)C=C1F.F; energy change 92 ± 3 kJ/mol; activation energy 266 ± 3 kJ/mol  (loss of hydrogen fluoride)
2. C=CC(=C)C.CCC=C(F)F; energy change 226 ± 3 kJ/mol; activation energy 341 ± 3 kJ/mol  (retro-[4+2] cycloaddition)
3. CC[C@@]12CC[C@]1(C)CC2(F)F; energy change 118 ± 3 kJ/mol; activation energy 360 ± 9 kJ/mol


CP(C)COC(=S)CS(C)=O
1. C=C(S)OCP(C)C.C=S=O; energy change 134 ± 3 kJ/mol; activation energy 181 ± 3 kJ/mol
2. [CH2-][S+](O)CC(=S)OCP(C)C; energy change 123 ± 3 kJ/mol; activation energy 212 ± 3 kJ/mol  ([1,3] hydrogen shift)
3. CP(C)CO/C([S-])=C\[S+](C)O; energy change 76 ± 3 kJ/mol; activation energy 232 ± 3 kJ/mol  ([1,3] hydrogen shift)
4. CP(C)CO/C(S)=C/S(C)=O; energy change 62 ± 3 kJ/mol; activation energy 249 ± 3 kJ/mol  ([1,3] hydrogen shift)
5. CP(C)CO.CS(=O)C=C=S; energy change 149 ± 3 kJ/mol; activation energy 336 ± 3 kJ/mol
6. [CH2-][S+]1CC(OCP(C)C)SO1; energy change 170 ± 3 kJ/mol; activation energy 401 ± 4 kJ/mol


CC(=S)OCC1CC1
1. C=C1CC1.CC(=O)S; energy change 102 ± 2 kJ/mol; activation energy 227 ± 2 kJ/mol
2. C=C(S)OCC1CC1; energy change 72 ± 2 kJ/mol; activation energy 273 ± 2 kJ/mol  ([1,3] hydrogen shift)
3. CC/C=C/OC(C)=S; energy change -23 ± 2 kJ/mol; activation energy 315 ± 9 kJ/mol
4. C=C(C)COC(C)=S; energy change -32 ± 2 kJ/mol; activation energy 328 ± 9 kJ/mol
5. C[C]S.O=CC1CC1; energy change 281 ± 2 kJ/mol; activation energy 374 ± 2 kJ/mol
6. C/C=C/COC(C)=S; energy change -29 ± 2 kJ/mol; activation energy 440 ± 2 kJ/mol


S=C(CS)OCc1ccc(Cl)cc1
1. C=C1C=CC(Cl)=CC1SC(=O)CS; energy change 71 ± 4 kJ/mol; activation energy 169 ± 4 kJ/mol  ([3,3] sigmatropic shift)
2. S=C1CS[C@@H]2C=C(Cl)C=C[C@H]2CO1; energy change 102 ± 4 kJ/mol; activation energy 292 ± 10 kJ/mol
3. OCc1ccc(Cl)cc1.S=C=CS; energy change 147 ± 4 kJ/mol; activation energy 331 ± 4 kJ/mol
4. CSS[C]OCc1ccc(Cl)cc1; energy change 161 ± 4 kJ/mol; activation energy 368 ± 4 kJ/mol